Calculated start, saddle point and product (electronic energies, gas phase; from a machine-learned potential, ±0.03 eV)

C=NC1(O)CON(C)C1 → C=N.CN1CC(=O)CO1

19
reactant, positions in Å
C -0.8 1.9 1.3
N -1.6 1.1 0.7
C -1.2 -0.2 0.3
O -2.3 -1.0 0.1
C -0.2 -1.0 1.2
O 1.1 -1.0 0.5
N 1.0 0.1 -0.4
C 2.1 -0.2 -1.4
C -0.3 -0.1 -1.0
H 0.2 1.6 1.5
H -1.2 2.8 1.6
H -3.0 -0.4 0.1
H -0.5 -2.0 1.4
H -0.1 -0.4 2.2
H 1.9 -1.2 -1.8
H 2.0 0.6 -2.2
H 3.0 -0.1 -0.9
H -0.6 0.7 -1.6
H -0.4 -1.1 -1.5

19
transition state, 1.82 eV above the reactant
C -1.0 1.9 1.3
N -1.6 1.0 0.7
C -1.2 -0.4 0.2
O -2.4 -0.9 0.1
C -0.1 -1.1 1.2
O 1.1 -1.1 0.5
N 1.0 0.0 -0.5
C 2.1 -0.2 -1.4
C -0.3 -0.3 -1.0
H 0.1 1.8 1.4
H -1.6 2.7 1.7
H -2.6 0.4 0.5
H -0.4 -2.1 1.4
H -0.1 -0.5 2.1
H 2.1 -1.2 -1.8
H 2.1 0.6 -2.1
H 3.0 -0.1 -0.8
H -0.6 0.6 -1.7
H -0.3 -1.2 -1.6

19
product, +0.32 eV relative to the reactant
C -0.7 2.4 1.1
N -1.7 1.6 0.8
C -1.2 -1.3 -0.1
O -2.3 -1.7 -0.2
C -0.3 -1.5 1.1
O 1.0 -1.3 0.6
N 0.8 -0.2 -0.4
C 2.0 -0.2 -1.2
C -0.4 -0.6 -1.1
H 0.3 2.0 0.9
H -0.9 3.4 1.6
H -2.6 2.0 1.1
H -0.3 -2.5 1.6
H -0.5 -0.7 1.9
H 2.2 -1.2 -1.7
H 1.9 0.6 -1.9
H 2.9 0.0 -0.5
H -0.9 0.2 -1.6
H -0.1 -1.4 -1.9

Changing bonds at start, saddle and product (Å; atoms numbered as listed): N2–C3 1.45, 1.53, 3.07; O4–H12 0.96, 1.44, 3.90; N2–H12 2.17, 1.17, 1.02